Computed reactions and their energies (gas phase, no zero-point energy; products apart; closed-shell steps only; from a machine-learned potential, ±0.03 eV)

C=C(OCCl)[C:1](C)(CC)[O:2][CH3:3]>>C=C(OCCl)[CH:1](C)CC.[O:2]=[CH2:3]
broken C1–O2, C3–H4; formed C1–H4
reaction energy 0.52 eV

CCC(C)(OC)[C:2](=[CH2:1])[O:3]CCl>>CCC(C)(OC)[C:2]#[CH:1].ClC[OH:3]
broken C1–H4, C2–O3; formed O3–H4
reaction energy 1.37 eV

C=[C:1](C(C)(CC)OC)[O:2][CH2:3]Cl>>C=[CH:1]C(C)(CC)OC.Cl[CH:3]=[O:2]
broken C1–O2, C3–H4; formed C1–H4
reaction energy 0.23 eV